Computed reactions and barriers (gas phase, no zero-point energy; products apart; machine-learned potential)

reactant: C=N/C(=[N:1]\N(C)C)[S:2][CH2:3][CH3:4]
product: C=NC([NH:1]N(C)C)=[S:2].[CH2:3]=[CH2:4]
bonds: broken S2–C3, C4–H5; formed N1–H5
barrier: 188 ± 3 kJ/mol
reaction energy: 72 ± 3 kJ/mol

reactant: CN(C)/N=C(\N=[CH2:1])S[CH2:2]C
product: CN(C)[N-]C(=N/[CH3:1])/[S+]=[CH:2]\C
bonds: broken C2–H3; formed C1–H3
barrier: 194 ± 3 kJ/mol
reaction energy: 174 ± 9 kJ/mol

reactant: CN(C)/N=C(\N=[CH2:1])S[CH2:2]C
product: CN(C)[N-]C(=N/[CH3:1])/[S+]=[CH:2]/C
bonds: broken C2–H3; formed C1–H3
barrier: 201 ± 3 kJ/mol
reaction energy: 178 ± 3 kJ/mol

reactant: C=N/C(=[N:1]\N(C)C)[S:2][CH2:3]C
product: C=NC([N:1](N(C)C)[CH2:3]C)=[S:2]
bonds: broken S2–C3; formed N1–C3
barrier: 247 ± 3 kJ/mol
reaction energy: -19 ± 3 kJ/mol

reactant: C=N/C(SCC)=[N:1]\[N:2](C)[CH3:3]
product: C=NC(SCC)=[NH:1].C[N:2]=[CH2:3]
bonds: broken N1–N2, C3–H4; formed N1–H4
barrier: 282 ± 3 kJ/mol
reaction energy: -13 ± 3 kJ/mol

reactant: CCS/C(N=[CH2:1])=[N:2]/N(C)[CH3:3]
product: CCSC1=N[CH2:1][CH2:3]N(C)[NH:2]1
bonds: broken C3–H4; formed C1–C3, N2–H4
barrier: 358 ± 3 kJ/mol
reaction energy: -92 ± 3 kJ/mol

---

reactant: C[C@H]1CC[N:1](C)[C@@]1(PCO)[SH:2]
product: CC1CC[NH+:1](C)C1(PCO)[S-:2]
bonds: broken S2–H3; formed N1–H3
barrier: 105 ± 3 kJ/mol
reaction energy: 36 ± 3 kJ/mol

reactant: CN1CC[C@H:1](C)[C@:2]1(PCO)[SH:3]
product: CN(CC[CH2:1]C)[C:2](PCO)=[S:3]
bonds: broken C1–C2, S3–H4; formed C1–H4
barrier: 313 ± 3 kJ/mol
reaction energy: -17 ± 3 kJ/mol